Easiest reactions found, calculated (gas phase, no zero-point energy; reactants and products apart; machine-learned potential, ±0.6 kcal/mol)

Reactions of C=N[C@@H]1COC[C@]1(O)S

| product | barrier (kcal/mol) | reaction energy (kcal/mol) | kind |
|---|---|---|---|
| O[C@]12COC[C@H]1NCS2 | 26.3 | -15.1 |  |
| C/N=C/COCC(O)=S | 36.8 | 1.8 |  |
| C=NC1COCC1=S.O | 39.8 | 11.0 | loss of water |
| C=NC1COCC1=O.S | 48.1 | 9.8 | loss of hydrogen sulfide |
| C/N=C/COCC(=O)S | 49.5 | -1.2 |  |
| C=NC1COC=C1S.O | 77.4 | 9.3 | loss of water |

Reactions of CC(Br)C(=O)Br.CC(O)C=C=N

| product | barrier (kcal/mol) | reaction energy (kcal/mol) | kind |
|---|---|---|---|
| C[C@H](Br)[C@@H](Br)O[C@H](C#N)[C@@H](C)O | 35.9 | -24.0 | addition |
| C[C@H](Br)[C@](O)(Br)O[C@@H](C)C=C=N | 43.6 | -9.6 | addition |